Computed reactant, transition state and product (electronic energies, gas phase; from a machine-learned potential, ±0.4 kcal/mol)

N#C[CH-]CF → N#CC[CH-]F ([1,2] hydrogen shift)

8
reactant, positions in Å
C 0.010 -0.047 -0.650
C -1.364 -0.300 -0.651
N -2.525 -0.482 -0.677
C 0.688 0.364 0.543
F 1.156 -0.750 1.462
H 0.581 -0.412 -1.493
H 0.064 0.943 1.219
H 1.635 0.866 0.354

8
transition state, 66.2 kcal/mol above the reactant
C 0.168 0.025 -0.537
C -1.248 -0.182 -0.686
N -2.410 -0.236 -0.793
C 0.825 0.222 0.786
F 1.052 -1.028 1.536
H 0.765 -0.442 -1.312
H 0.151 0.796 1.420
H 0.942 1.025 -0.307

8
product, 33.1 kcal/mol relative to the reactant
C 0.358 0.198 -0.478
C -1.091 -0.089 -0.616
N -2.234 -0.288 -0.669
C 0.932 0.143 0.937
F 0.627 -1.231 1.378
H 0.887 -0.496 -1.134
H 0.242 0.740 1.559
H 0.522 1.206 -0.868

Bond lengths, start to saddle to product (Å; atoms in order): C4–H8 1.09, 1.36, 2.13; C1–H8 2.12, 1.29, 1.09